Calculated reaction path (gas phase, no zero-point energy; machine-learned potential, ±6 kJ/mol)

C/N=C(/CO)C(C)(Br)N=O → CC1(Br)C(CO)=NC[NH+]1[O-]

19
reactant, positions in Å
C 1.962 -1.124 -0.849
N 1.530 0.047 -0.115
C 0.329 0.259 0.222
C 0.063 1.518 1.017
O 1.240 2.225 1.271
C -0.863 -0.644 -0.069
C -2.227 -0.004 0.121
Br -0.749 -2.211 1.079
N -0.881 -1.166 -1.502
O -0.656 -0.284 -2.286
H 1.220 -1.921 -0.921
H 2.850 -1.517 -0.359
H 2.245 -0.813 -1.854
H -0.419 1.240 1.959
H -0.642 2.145 0.463
H 1.938 1.716 0.829
H -2.361 0.313 1.151
H -3.002 -0.728 -0.123
H -2.319 0.855 -0.543

19
transition state, 135 kJ/mol above the reactant
C 1.861 -1.008 -0.919
N 1.574 0.075 -0.091
C 0.402 0.309 0.315
C 0.140 1.478 1.218
O 1.314 2.158 1.567
C -0.754 -0.623 -0.073
C -2.123 0.016 -0.026
Br -0.665 -2.111 1.198
N -0.524 -1.216 -1.398
O -0.730 -0.419 -2.358
H 0.430 -1.746 -1.383
H 2.483 -1.770 -0.463
H 2.099 -0.738 -1.945
H -0.361 1.112 2.120
H -0.554 2.156 0.712
H 2.032 1.736 1.080
H -2.327 0.402 0.969
H -2.877 -0.725 -0.278
H -2.160 0.822 -0.754

19
product, -36 kJ/mol relative to the reactant
C 1.483 -0.830 -1.086
N 1.558 0.278 -0.168
C 0.431 0.422 0.404
C 0.192 1.493 1.415
O 1.371 2.181 1.731
C -0.609 -0.585 -0.005
C -2.028 -0.125 -0.173
Br -0.513 -2.048 1.307
N 0.007 -1.100 -1.292
O -0.467 -0.439 -2.367
H -0.168 -2.110 -1.355
H 1.976 -1.704 -0.660
H 1.871 -0.578 -2.065
H -0.228 1.041 2.318
H -0.560 2.181 1.014
H 2.046 1.873 1.115
H -2.388 0.268 0.776
H -2.663 -0.953 -0.477
H -2.056 0.639 -0.944

Bond lengths, start to saddle to product (Å; atoms in order): C1-H11 1.09, 1.68, 2.11; C1-N9 2.92, 2.44, 1.51; N9-H11 2.31, 1.09, 1.03